Ring opening, calculated barrier and reaction energy (gas phase, no zero-point energy)

barrier, reaction energy in kcal/mol
COC[C@]1(F)N[C@H]1C>>C[CH-]/[NH+]=C(/F)COC  49.6 ± 0.6  31.4 ± 0.6
C#CC1=C(OC)SC1>>C#CC(=C)C(=S)OC  27.9 ± 0.6  -9.1 ± 0.6
O=C1OCC2=CC1(F)C2>>C=C1C=C(F)C(=O)OC1  16.1 ± 0.6  -49.6 ± 0.7
CC1=C2SNC2=CO1>>CC1=C([S-])C(=N)C=[O+]1  22.9 ± 2.1  -7.0 ± 2.1
OCCC1=CCC1O>>C=C/C(=C\O)CCO  45.8 ± 0.3  -6.9 ± 0.3
NC1SC(=S)N1P>>N/C=[N+](\P)C(=S)[S-]  17.6 ± 0.5  10.8 ± 0.5
OCC1=CSCN1>>C=[NH+]/C(=C\[S-])CO  38.5 ± 0.5  17.2 ± 0.5
O=C=C(Cl)C1=NCC1>>C=NC(=C)C(Cl)=C=O  34.4 ± 0.6  -2.4 ± 0.6
CC1=C[C@H]2O[C@@]12S>>Cc1ccoc1S  30.3 ± 2.1  -63.9 ± 0.5
C=C=NCC1=C(N)CO1>>C=C=NCC(=O)C(=C)N  26.7 ± 0.6  -32.4 ± 0.6